Easiest reactions found, calculated (electronic energies, gas phase; reactants and products apart; closed-shell steps only; machine-learned potential)

From COC(=O)C(=S)C#CC#CN
- COC(=O)C1=C(N)C#CC1=S: ΔE = +75 ± 3 kJ/mol   activation energy 371 ± 3 kJ/mol
- COC(=O)C12SC1=C=C=C2N: ΔE = +280 ± 3 kJ/mol   activation energy 402 ± 3 kJ/mol

From C=C(Br)C(CC)(CF)OCS
- C=C(Br)C(O)(CC)CF.C=S: ΔE = +70 ± 3 kJ/mol   activation energy 180 ± 3 kJ/mol
- CC/C(CF)=C(\C)Br.O=CS: ΔE = -13 ± 3 kJ/mol   activation energy 183 ± 3 kJ/mol
- CC/C(CF)=C(/C)Br.O=CS: ΔE = -14 ± 3 kJ/mol   activation energy 197 ± 3 kJ/mol
- CC[C@@]1(CF)OCSC[C@H]1Br: ΔE = -86 ± 3 kJ/mol   activation energy 240 ± 9 kJ/mol
- C/C(Br)=C(/CF)OCS.C=C: ΔE = +112 ± 3 kJ/mol   activation energy 243 ± 3 kJ/mol  (loss of ethylene)

From CO/C=N/C(C)O
- CC=O.COC=N: ΔE = +52 ± 2 kJ/mol   activation energy 202 ± 2 kJ/mol  (loss of acetaldehyde)
- C=C/N=C/OC.O: ΔE = +65 ± 2 kJ/mol   activation energy 298 ± 2 kJ/mol  (loss of water)
- C.CC(O)N=C=O: ΔE = -49 ± 2 kJ/mol   activation energy 354 ± 9 kJ/mol  (loss of methane)
- C.CO/C=N/C=O: ΔE = +27 ± 2 kJ/mol   activation energy 359 ± 2 kJ/mol  (loss of methane)

From Cc1cocc1CC=O
- Cc1cocc1/C=C/O: ΔE = +24 ± 2 kJ/mol   activation energy 277 ± 2 kJ/mol  ([1,3] hydrogen shift)
- CC1=COC/C1=C\C=O: ΔE = +20 ± 2 kJ/mol   activation energy 281 ± 2 kJ/mol
- C=C1C2=COC1OCC2: ΔE = +244 ± 2 kJ/mol   activation energy 370 ± 2 kJ/mol
- CC1=C2CC(=O)C2OC1: ΔE = +146 ± 2 kJ/mol   activation energy 387 ± 2 kJ/mol
- C=C1C2=CO[C@@H]1[C@@H](O)C2: ΔE = +320 ± 2 kJ/mol   activation energy 415 ± 2 kJ/mol

From Cl[C-]1C2O[S+]12.N/C(O)=C1\NO1
- N=C(O)[C@@]1([C@H]2OS[C@@H]2Cl)NO1: ΔE = -231 ± 3 kJ/mol   activation energy 86 ± 3 kJ/mol

From C=C=CCC(C)O
- C=CC=C.CC=O: ΔE = +8 ± 1 kJ/mol   activation energy 187 ± 1 kJ/mol  (loss of acetaldehyde)
- C#CC.C=C(C)O: ΔE = +79 ± 1 kJ/mol   activation energy 235 ± 1 kJ/mol
- CC1=CCC(C)O1: ΔE = -117 ± 1 kJ/mol   activation energy 236 ± 1 kJ/mol
- C=C1CCC(C)O1: ΔE = -110 ± 1 kJ/mol   activation energy 268 ± 1 kJ/mol
- C=C=C/C=C/C.O: ΔE = +45 ± 1 kJ/mol   activation energy 286 ± 1 kJ/mol  (loss of water)
- C=C=CCC=C.O: ΔE = +70 ± 1 kJ/mol   activation energy 295 ± 1 kJ/mol  (loss of water)

From C[C@@H]1CC=C[C@H]1[C@]1(S)NO1
- C[C@@H]1CC=C[C@H]1C(=S)NO: ΔE = -92 ± 3 kJ/mol   activation energy 149 ± 3 kJ/mol
- C[C@H]1C=C[C@H](OC(=N)S)C1: ΔE = -194 ± 3 kJ/mol   activation energy 173 ± 3 kJ/mol
- C[C@@H]1CC=C[C@H]1C(=S)ON: ΔE = -62 ± 3 kJ/mol   activation energy 215 ± 3 kJ/mol

From CNCCOC(C)=O
- CC(=O)N(C)CCO: ΔE = -11 ± 2 kJ/mol   activation energy 200 ± 2 kJ/mol
- C=CNC.CC(=O)O: ΔE = +40 ± 2 kJ/mol   activation energy 228 ± 2 kJ/mol  (loss of acetic acid)
- C/C=N/C.CC(=O)O: ΔE = +21 ± 2 kJ/mol   activation energy 276 ± 2 kJ/mol  (loss of acetic acid)
- C=C(O)OCCNC: ΔE = +114 ± 2 kJ/mol   activation energy 316 ± 2 kJ/mol  ([1,3] hydrogen shift)
- C=C=O.CNCCO: ΔE = +165 ± 2 kJ/mol   activation energy 328 ± 2 kJ/mol  (loss of ketene)
- C.CN1CCOC1=O: ΔE = -17 ± 2 kJ/mol   activation energy 345 ± 2 kJ/mol  (loss of methane)
- C=NC.COC(C)=O: ΔE = +87 ± 2 kJ/mol   activation energy 457 ± 2 kJ/mol